Isomers, calculated energies in eV (electronic energies, gas phase; best shapes found)

isomer,energy
C=C1CNC(F)C(=S=O)O1,0.00
C=C1CNC(F)=C(SO)O1,0.12 ± 0.03
C=C1[CH-][NH+]=C(F)C(SO)O1,1.34 ± 0.03

isomer,energy
OC1COC=C(Br)C1,0.00
C=C(Br)CC(O)C=O,0.16 ± 0.02
C=C(Br)COCC=O,0.78 ± 0.02
C=C(Br)CO/C=C/O,1.18 ± 0.02

isomer,energy
CCC(=O)OC(F)(S)C(C)=O,0.00
C=C(O)C(F)(S)OC(=O)CC,0.47 ± 0.03
C=C1O[C@@](O)(CC)O[C@]1(F)S,0.48 ± 0.03
C/C=C1/O[C@@](C)(O)[C@](F)(S)O1,0.62 ± 0.03

isomer,energy
CC1=COC(C)CO1,0.00
C/C=C\OC(C)C=O,0.39 ± 0.01
C/C=C/OC(C)C=O,0.42 ± 0.01
C=CCOC(C)C=O,0.60 ± 0.01
C=CCO/C(C)=C\O,0.79 ± 0.01

isomer,energy
CNC(=O)C(=O)NC(C)(P)Cl,0.00
CNC(=O)C(/N=C(\C)Cl)OP,0.69 ± 0.03
CNC(=O)[C@@H]1ON1[C@](C)(P)Cl,3.07 ± 0.03

isomer,energy
C=C(CC(O)C=O)C(=O)OC,0.00
COC(=O)/C(C)=C\O/C=C/O,0.96 ± 0.02
C=C(CO/C=C/O)C(=O)OC,1.01 ± 0.02

isomer,energy
CC(=O)C(C)C(C)(Cl)Cl,0.00
C/C(Cl)=C(/C)C(C)(O)Cl,0.44 ± 0.03
C/C(O)=C(/C)C(C)(Cl)Cl,0.56 ± 0.03

isomer,energy
C[Si](C)(C)CC1CC(=S)CO1,0.00
C=C(S)CC(C=O)[Si](C)(C)C,0.07 ± 0.03
C=C(S)CO/C=C\[Si](C)(C)C,0.85 ± 0.03

isomer,energy
C=CCC(C=O)CC(C)=O,0.00
C=CCOC1CCC(=O)C1,0.17 ± 0.02
C=CCO[C@@H]1C=C[C@@H](C)O1,0.79 ± 0.02
C=CCO/C=C/CC(C)=O,0.80 ± 0.02
C=CCO/C=C/C=C(/C)O,1.07 ± 0.02
C=CCO/C=C/C=C(\C)O,1.09 ± 0.02

isomer,energy
CC(C)C(=O)C=C=C=S,0.00
CC(C)C(=O)C#CC=S,0.21 ± 0.03
CC(C)=C(O)C#CC=S,0.33 ± 0.03
CC(C)C(=O)C1=CC1=S,0.43 ± 0.03
CC(C)C(O)=C=C=C=S,0.73 ± 0.03